Isomers by computed energy, kcal/mol (electronic energies, gas phase; best shapes found; from a machine-learned potential, ±0.6 kcal/mol)

isomer,energy
C=C=N/C(=C/C)C(=O)CC,0
C=CC1(C(=O)CC)N=C1C,3
C#C/N=C(\CC)C(=O)CC,7

isomer,energy
CSCC(C)P(C)(C)=O,0
CC1CSCP1(C)(C)O,34
C=P(C)(O)C(C)CSC,37
CSCC(C)=P(C)(C)O,37
CC=P(C)(C)OCSC,48
COP(C)(C)=CCSC,49
CSCC1CP1(C)(C)O,61